Calculated relative energies of isomers, kcal/mol (gas phase, electronic energies; best shapes found; ±0.6 kcal/mol)

isomer,energy
CC(N)/C(C#N)=C\N,0.0
C=CC(N)(C#N)CN,12.1
C[C@H]1N[C@]1(C#N)CN,20.6
C/C=[NH+]/[C-](C#N)CN,33.5
C=CNC(=C=N)CN,42.7
C[C@H]1N2C(=N)[C@@]12CN,55.7